Isomers, calculated energies in kcal/mol (electronic energies, gas phase; best shapes found; machine-learned potential, ±0.5 kcal/mol)

FP1CCCCO1  0
C/C=C/OP(C)F  17
CCC1COP1F  19
C=CCOP(C)F  21
CP(F)/C=C\CO  37

CC#CC(=O)C(F)=C=O  0
CC#CC1=C(F)C(=O)O1  6
CC(=C=C=O)OC#CF  46
CC1=C2OC2=C(F)C1=O  59

C=C(C=N)C(N)P  0
N[C@H]1P[C@@H]2NC[C@H]12  15
NC(P)C1=CNC1  21

CNC(=O)/N=[SiH]\N  0
CNC1=N[SiH2]NO1  41
CN1[SiH2]NOC1=N  45
C/N=C1/N[SiH2]NO1  47
CN=C=N[SiH2]NO  53

NC1(N)C=CNCC1=O  0
N[C@]12C=CNC[C@@]1(O)N2  15
NC1(N)C=CN2CC21O  24
C=C1OC(C=N)C1(N)N  29
NC1([NH3+])[C-]=CNCC1=O  61

C[C@]1(N)CC[C@@H](O)[C@H]1S  0
CC[C@](C)(N)[C@H](S)C=O  11
CC[C@]1(C)N[C@@H](O)[C@H]1S  21